Calculated reactions, lowest barriers found (electronic energies, gas phase; products apart; closed-shell steps only)

From FCC1COCO1

| product | reaction energy (kJ/mol) | barrier (kJ/mol) | kind |
|---|---|---|---|
| C=C1COCO1.F | 37 ± 2 | 290 ± 2 | loss of hydrogen fluoride |
| OCOC/C=C/F | 37 ± 2 | 307 ± 2 |  |
| FC1COCOC1 | -12 ± 2 | 309 ± 2 |  |
| OCOC/C=C\F | 40 ± 2 | 317 ± 2 |  |
| OCO/C=C\CF | 40 ± 2 | 357 ± 2 |  |
| COCC(=O)CF | 20 ± 2 | 358 ± 9 |  |
| C=C(CF)OCO | 23 ± 2 | 358 ± 2 |  |
| COC(C=O)CF | 30 ± 2 | 381 ± 9 |  |

From c1ccc(C2COCO2)cc1

| product | reaction energy (kJ/mol) | barrier (kJ/mol) | kind |
|---|---|---|---|
| OCO/C=C\c1ccccc1 | 22 ± 2 | 309 ± 2 |  |
| C=C(OCO)c1ccccc1 | 12 ± 2 | 348 ± 2 |  |
| CC(OC=O)c1ccccc1 | -85 ± 2 | 362 ± 9 |  |

From O=C(O)CC1COCO1

| product | reaction energy (kJ/mol) | barrier (kJ/mol) | kind |
|---|---|---|---|
| O=C(O)/C=C/COCO | 34 ± 2 | 250 ± 2 |  |
| [CH]OCC(O)CC(=O)O | 243 ± 2 | 313 ± 2 |  |
| CC1COCO1.O=C=O | -20 ± 2 | 323 ± 2 | loss of carbon dioxide |
| O.O=C=CC1COCO1 | 163 ± 2 | 336 ± 2 | loss of water |
| C=C(CC(=O)O)OCO | 25 ± 2 | 352 ± 2 |  |
| O[C@@H]1C[C@H]2CO[C@H](O2)O1 | 35 ± 2 | 353 ± 2 |  |
| C=C1COCO1.O[C]O | 291 ± 2 | 404 ± 2 |  |
| COCO/C=C/C(=O)O | 64 ± 2 | 405 ± 2 |  |

From FC(F)(F)OC1COCO1

| product | reaction energy (kJ/mol) | barrier (kJ/mol) | kind |
|---|---|---|---|
| O=CCOCOC(F)(F)F | 33 ± 3 | 255 ± 3 |  |
| COCC(=O)OC(F)(F)F | -17 ± 3 | 334 ± 3 |  |
| OCO/C=C/OC(F)(F)F | 63 ± 3 | 361 ± 3 |  |
| C=O.FC(F)(F)OC1CO1 | 167 ± 3 | 366 ± 3 | loss of formaldehyde |

From OB(O)C1COCO1

| product | reaction energy (kJ/mol) | barrier (kJ/mol) | kind |
|---|---|---|---|
| C=COCOB(O)O | -74 ± 2 | 227 ± 2 |  |
| OB1OCOCC1O | 14 ± 2 | 277 ± 2 |  |
| C1=COCO1.OBO | 144 ± 2 | 286 ± 2 |  |
| C=C(OCO)B(O)O | 6 ± 2 | 315 ± 2 |  |
| C1COCO1.O=BO | 115 ± 2 | 316 ± 2 |  |
| OCO/C=C/B(O)O | 4 ± 2 | 341 ± 2 |  |
| CC(OC=O)B(O)O | -85 ± 2 | 356 ± 9 |  |

From O=[N+]([O-])C1COCO1

| product | reaction energy (kJ/mol) | barrier (kJ/mol) | kind |
|---|---|---|---|
| C1=COCO1.O=NO | 85 ± 2 | 200 ± 2 |  |
| O=NOC1COCO1 | -11 ± 2 | 209 ± 2 | [1,2] shift of a group |
| O=NO.[C]1COCO1 | 234 ± 2 | 231 ± 2 |  |
| O=CCOCON=O | 17 ± 2 | 253 ± 3 |  |